Calculated relative energies of isomers, kJ/mol (gas phase, no zero-point energy; best shapes found)

CC(=S)[C@@H](C)[C@H](C)[C@H](C)C=O  0
CC[C@@H](C)[C@H](C)C(=S)CC=O  4 ± 3
CC[C@@H](C)[C@H](C)/C(S)=C/C=O  7 ± 3
CCC(C)/C(C)=C(\S)CC=O  15 ± 3
CC[C@@H](C)/C(C)=C1/C[C@@H](O)S1  20 ± 3
CCC(C)C(C)[C-]1C2CO[S+]12  262 ± 3

C[C@@]12C[C@@H]1OCC2=O  0
CC1=CCOC12CO2  42 ± 8
C[C@@]12[C]OC[C@@H]1OC2  220 ± 8
CC1=C2COC1CO2  318 ± 8

CC1(O)CSCO/C1=N/N  0
CC(=O)CSCO/C=N\N  11 ± 3
C[C@@]1(O)CSCO[C@@H]1N=N  25 ± 3
CO[C@H](N=N)[C@](C)(O)C=S  99 ± 3
C=[O+][C@H](N=N)[C@](C)(O)C[S-]  325 ± 9

O=C1[SiH2]NCCN1O  0
C=CN(O)C(=O)[SiH2]N  29 ± 2
C=CN[SiH2]/C(O)=N/O  47 ± 2

C[C@@H]1S[C@@]1(C)[Si@@H](N)Cl  0
C[C@@]1(S)CCN[Si@H]1Cl  1 ± 2
C=C[C@@](C)(S)[Si@@H](N)Cl  31 ± 2

C=C(OO)C1=CC1  0
C=CC1=C(OO)C1  9 ± 1
CC(OO)=C1C=C1  35 ± 1

CC/C(Cl)=C(\C)SCO  0
C/C=C(/Cl)CCSCO  6 ± 3
C=C(CC)C(Cl)SCO  17 ± 3
CC[C@@]1(Cl)C[C@@H]1SCO  42 ± 3

O=C=C1O[Si@@H]2CS[C@H]1C2  0
O=CC12O[Si-]3CC1[S+]2C3  73 ± 3
[O-]/C=C1/O[Si@@H]2C=[S+][C@H]1C2  76 ± 9
CSC1C=[SiH]OC1=C=O  198 ± 3

C=COC(=O)/C(O)=N\O  0
C[C@@H]1O[C@@]2(O)ON1C2=O  69 ± 3
C=COC1(O)ONC1=O  76 ± 3
C=COC1(O)ON=C1O  109 ± 3
O=CCN1OC(O)=C1O  162 ± 3

CC1(CS)NCCOC1=O  0
C=CNC(C)(CS)C(=O)O  11 ± 3
CC1(NCCO)CSC1=O  37 ± 3
C=C(CS)C(=O)OCCN  43 ± 3
CC(C=O)(CS)NCC=O  89 ± 3
CC1(CS)[NH2+]C[CH-]OC1=O  279 ± 3